Isomers, calculated energies in kcal/mol (gas phase, electronic energies; best shapes found; machine-learned potential)

CC(C)=CC=C=O  0.0
C=C(C)C=C=CO  23.1 ± 0.3
CC(C)=CC#CO  29.4 ± 0.3

---

Nc1ccc(CP)cc1  0.0
N=C1C=CC(CP)=CC1  26.8 ± 0.6
N=C1C=CC(CP)C=C1  27.1 ± 0.6
NC1=CCC2(C=C1)CP2  28.3 ± 0.6
NC1=CC2PCC2=CC1  29.3 ± 0.7
N[C@@H]1C=C[C@@]2(C=C1)CP2  33.4 ± 0.6

---

OB(O)/C=C/C=[OH+]  0.0
O=C/C=C/B(O)[OH2+]  21.7 ± 0.5
OB(O)C1C=C[OH+]1  29.9 ± 0.5

---

CC1(C)NOCC1C(=O)O  0.0
C=C(C(=O)O)C(C)(C)NO  11.6 ± 0.7
C=C(C)C(CON)C(=O)O  17.2 ± 0.7
CC1(C)C2CON1C2(O)O  40.4 ± 0.7

---

CC1=C(C)C(=O)C(O)(F)O1  0.0
C/C(O)=C(\C)C(=O)C(=O)F  0.9 ± 0.7
CC(=O)C(C)C(=O)C(=O)F  1.8 ± 0.7
C=C=C(C)C(=O)C(O)(O)F  27.9 ± 0.7
CC(=O)/C(C)=C1/OC1(O)F  40.6 ± 0.7

---

CC(=O)OCP  0.0
CC1OCPO1  0.4 ± 0.4
CC1(O)OCP1  21.8 ± 0.4
C=C(O)OCP  26.5 ± 0.4

---

C/C=C(\Br)C(=N)CO  0.0
C/C=C(Br)/C(N)=C\O  6.2 ± 0.6
C/C=C(\Br)C1(N)CO1  16.9 ± 0.6

---

NCPc1ccc(N)cc1  0.0
N=C1C=CC(PCN)=CC1  28.3 ± 0.7
Nc1ccc(=PC[NH3+])[cH-]c1  38.9 ± 0.7

---

C/C=C/C=[OH+]  0.0
[OH+]=CC1CC1  11.1 ± 0.2
C[CH+]CC=O  32.0 ± 0.2
CC1C=C[OH+]1  36.2 ± 0.2

---

O=C(O)CP  0.0
O=CCPO  6.7 ± 0.4
OC(O)=CP  20.5 ± 0.3
C=C(O)OP  24.4 ± 0.3
OC1(O)CP1  30.1 ± 0.4